Loss of ammonia, calculated barrier and reaction energy (gas phase, no zero-point energy; products apart; closed-shell steps only; machine-learned potential, ±0.6 kcal/mol)

(barrier, reaction energy; kcal/mol)
C=C(CC)C(O)CN → C=C(O)C(=C)CC.N: 69.9, 9.2
CC(C)C(C)(N)/C(O)=C/N → C/C(=C(\O)C=N)C(C)C.N: 74.8, 8.8
NCC1=CCOC1CCl → C=C1C=COC1CCl.N: 78.2, 8.0
C[C@@H]1[C@H](CN)C[C@]1(C)F → C=C1C[C@](C)(F)[C@@H]1C.N: 75.4, 15.1
C/C=C/C(S)CN → C=C(S)/C=C/C.N: 65.6, 10.2
NCC[C@@H](CO)[C@H](N)Cl → C=C[C@@H](CO)[C@H](N)Cl.N: 72.2, 14.3